Computed reactions, easiest found (electronic energies, gas phase; reactants and products apart; closed-shell steps only)

reactant: FC(CBr)/N=C\Cl
product: Cl/C=N\C=C/Br.F
reaction energy: 14.2 ± 0.5 kcal/mol
barrier: 60.7 ± 0.5 kcal/mol

reactant: FC(CBr)/N=C\Cl
product: FC(Cl)/N=C/CBr
reaction energy: 2.0 ± 0.5 kcal/mol
barrier: 66.3 ± 0.5 kcal/mol

reactant: FC(CBr)/N=C\Cl
product: Cl/C=N\C=C\Br.F
reaction energy: 13.8 ± 0.5 kcal/mol
barrier: 66.4 ± 0.5 kcal/mol

reactant: FC(CBr)/N=C\Cl
product: Br.C=C(F)/N=C\Cl
reaction energy: 20.1 ± 0.5 kcal/mol
barrier: 69.6 ± 0.5 kcal/mol

reactant: FC(CBr)/N=C\Cl
product: F/C=C\Br.N=CCl
reaction energy: 26.1 ± 0.5 kcal/mol
barrier: 76.2 ± 0.5 kcal/mol

reactant: FC(CBr)/N=C\Cl
product: FC(Br)C/N=C\Cl
reaction energy: 2.6 ± 0.5 kcal/mol
barrier: 77.2 ± 0.6 kcal/mol

reactant: FC(CBr)/N=C\Cl
product: F[C@H]1CN1[C@H](Cl)Br
reaction energy: 24.6 ± 0.5 kcal/mol
barrier: 77.4 ± 2.1 kcal/mol

reactant: FC(CBr)/N=C\Cl
product: Cl.F[C@H]1N=C[C@@H]1Br
reaction energy: 25.5 ± 0.5 kcal/mol
barrier: 85.7 ± 0.5 kcal/mol


reactant: CC1=NNCC1.O=c1onns1
product: CC1=NN(C2(O)ON=NS2)CC1
reaction energy: -5.5 ± 0.8 kcal/mol
barrier: 35.4 ± 0.9 kcal/mol

reactant: CC1=NNCC1.O=c1onns1
product: C=C1CCNN1C1(O)ON=NS1
reaction energy: 11.0 ± 0.8 kcal/mol
barrier: 40.1 ± 0.9 kcal/mol

reactant: CC1=NNCC1.O=c1onns1
product: C[C@]1([C@]2(O)ON=NS2)CCN=N1
reaction energy: -1.5 ± 0.8 kcal/mol
barrier: 43.8 ± 0.8 kcal/mol


reactant: C/C(CCCl)=N/N=C(\C)Br
product: C=C(CCCl)N/N=C(\C)Br
reaction energy: 10.6 ± 0.7 kcal/mol
barrier: 67.0 ± 0.7 kcal/mol

reactant: C/C(CCCl)=N/N=C(\C)Br
product: CC(=C/CCl)/N=N/C(C)Br
reaction energy: 10.5 ± 0.7 kcal/mol
barrier: 71.2 ± 2.1 kcal/mol

reactant: C/C(CCCl)=N/N=C(\C)Br
product: CC(=C\CCl)/N=N/C(C)Br
reaction energy: 10.9 ± 0.7 kcal/mol
barrier: 72.7 ± 2.1 kcal/mol

reactant: C/C(CCCl)=N/N=C(\C)Br
product: C=C(Br)/N=N/C(C)CCCl
reaction energy: 19.8 ± 0.7 kcal/mol
barrier: 75.8 ± 2.1 kcal/mol

reactant: C/C(CCCl)=N/N=C(\C)Br
product: C/C(Br)=[N+]1\[N-][C@H](C)C[C@H]1Cl
reaction energy: 18.6 ± 0.7 kcal/mol
barrier: 83.7 ± 2.1 kcal/mol


reactant: C/C=C(\O)C(N)(O)NC
product: C/C=C(\O)C(=N)NC.O
reaction energy: 5.6 ± 0.6 kcal/mol
barrier: 46.1 ± 0.6 kcal/mol

reactant: C/C=C(\O)C(N)(O)NC
product: C/C=C(O)/C(N)=N\C.O
reaction energy: 8.4 ± 0.6 kcal/mol
barrier: 47.5 ± 0.6 kcal/mol

reactant: C/C=C(\O)C(N)(O)NC
product: C/C=C(\O)C(=N)O.CN
reaction energy: 9.7 ± 0.6 kcal/mol
barrier: 49.0 ± 0.6 kcal/mol

reactant: C/C=C(\O)C(N)(O)NC
product: C=N.CC/C(O)=C(\N)O
reaction energy: 24.8 ± 0.6 kcal/mol
barrier: 53.6 ± 0.6 kcal/mol

reactant: C/C=C(\O)C(N)(O)NC
product: C/C=C\O.CNC(N)=O
reaction energy: -5.3 ± 0.6 kcal/mol
barrier: 67.4 ± 0.6 kcal/mol


reactant: CC(C)(O)CBr
product: CC(C)(Br)CO
reaction energy: 1.3 ± 0.4 kcal/mol
barrier: 55.3 ± 0.5 kcal/mol

reactant: CC(C)(O)CBr
product: Br.CCC(C)=O
reaction energy: 8.8 ± 0.5 kcal/mol
barrier: 55.9 ± 0.5 kcal/mol

reactant: CC(C)(O)CBr
product: Br.CC1(C)CO1
reaction energy: 33.2 ± 0.5 kcal/mol
barrier: 60.3 ± 0.5 kcal/mol

reactant: CC(C)(O)CBr
product: C=C(C)CBr.O
reaction energy: 16.8 ± 0.4 kcal/mol
barrier: 70.6 ± 0.4 kcal/mol

reactant: CC(C)(O)CBr
product: CC(C)=CBr.O
reaction energy: 16.4 ± 0.4 kcal/mol
barrier: 71.4 ± 0.4 kcal/mol

reactant: CC(C)(O)CBr
product: C.CC(=O)CBr
reaction energy: 12.3 ± 0.4 kcal/mol
barrier: 88.9 ± 0.4 kcal/mol

reactant: CC(C)(O)CBr
product: CBr.CC(C)=O
reaction energy: 12.7 ± 0.4 kcal/mol
barrier: 89.8 ± 0.4 kcal/mol


reactant: C[C@H]1CC[C@H]([C@@](C)(O)F)C1=O
product: CC(=O)[C@H]1CC[C@H](C)C1=O.F
reaction energy: 12.4 ± 0.8 kcal/mol
barrier: 44.3 ± 0.8 kcal/mol